Computed reactions, easiest found (gas phase, electronic energies; reactants and products apart; from a machine-learned potential)

# CC(=N)C(C)=N.OC1=CC1(F)Cl

| product | reaction energy (kJ/mol) | barrier (kJ/mol) |
|---|---|---|
| CC(=N)[C@](C)(N)[C@H]1C(=O)[C@@]1(F)Cl | -89 ± 4 | 43 ± 4 |
| CC(=N)C(C)=N.O=C=CC(F)Cl | -142 ± 4 | 65 ± 4 |
| C/C(N)=C(\C)NC1=C(O)C1(F)Cl | -58 ± 4 | 196 ± 4 |

---

# CC#CNCS

| product | reaction energy (kJ/mol) | barrier (kJ/mol) |
|---|---|---|
| C=S.CC=C=N | +48 ± 2 | 123 ± 2 |
| CC1[C]NCS1 | -24 ± 2 | 124 ± 2 |
| CC#C[NH2+]C[S-] | +135 ± 2 | 164 ± 2 |
| C=NC#CC.S | +77 ± 2 | 212 ± 2 |
| CC1=C[N-]C[SH+]1 | +45 ± 2 | 308 ± 2 |